Easiest reactions found, calculated (electronic energies, gas phase; reactants and products apart; closed-shell steps only)

Reactant: OC12C=CCN(C1)OCC2
Product: OCCC1(O)C=CC=NC1
Reaction energy: -114 ± 3 kJ/mol
Barrier: 230 ± 3 kJ/mol

Reactant: OC12C=CCN(C1)OCC2
Product: CCON1C=CC=C(O)C1
Reaction energy: 39 ± 3 kJ/mol
Barrier: 325 ± 3 kJ/mol

Reactant: OC12C=CCN(C1)OCC2
Product: C=CC1(O)C=CCN(O)C1
Reaction energy: 34 ± 3 kJ/mol
Barrier: 348 ± 3 kJ/mol

Reactant: OC12C=CCN(C1)OCC2
Product: C1C[C@]23CN(CC[C@H]2O3)O1
Reaction energy: 102 ± 3 kJ/mol
Barrier: 371 ± 3 kJ/mol


Reactant: CC1=CC=C(C)C(Cl)C1=S
Product: CC1=CC(=S)C(C)(Cl)C=C1
Reaction energy: 3 ± 3 kJ/mol
Barrier: 108 ± 3 kJ/mol

Reactant: CC1=CC=C(C)C(Cl)C1=S
Product: CC1=C(Cl)C(=S)C(C)C=C1
Reaction energy: 6 ± 3 kJ/mol
Barrier: 189 ± 3 kJ/mol

Reactant: CC1=CC=C(C)C(Cl)C1=S
Product: C=C1C=C[C@H](C)C(=S)[C@@H]1Cl
Reaction energy: 41 ± 3 kJ/mol
Barrier: 298 ± 3 kJ/mol


Reactant: C/C(Cl)=C(\S)CN
Product: CC(Cl)C(=S)CN
Reaction energy: 2 ± 2 kJ/mol
Barrier: 217 ± 2 kJ/mol

Reactant: C/C(Cl)=C(\S)CN
Product: C=C(S)C(=C)Cl.N
Reaction energy: 73 ± 2 kJ/mol
Barrier: 298 ± 2 kJ/mol

Reactant: C/C(Cl)=C(\S)CN
Product: C[C@H](Cl)[C@@]1(S)CN1
Reaction energy: 47 ± 2 kJ/mol
Barrier: 338 ± 2 kJ/mol

Reactant: C/C(Cl)=C(\S)CN
Product: CC(Cl)=C=CN.S
Reaction energy: 136 ± 2 kJ/mol
Barrier: 375 ± 2 kJ/mol


Reactant: N=C1CC(=C=O)C1=O
Product: N=C=CC(=C=O)C=O
Reaction energy: 18 ± 2 kJ/mol
Barrier: 312 ± 2 kJ/mol

Reactant: N=C1CC(=C=O)C1=O
Product: CC(=C=O)C(=O)C#N
Reaction energy: -83 ± 2 kJ/mol
Barrier: 324 ± 2 kJ/mol


Reactant: C[C@]1(F)[C@@H](F)[C@@H]1Cl
Product: CC(F)(F)/C=C/Cl
Reaction energy: -100 ± 2 kJ/mol
Barrier: 212 ± 9 kJ/mol

Reactant: C[C@]1(F)[C@@H](F)[C@@H]1Cl
Product: C/C(F)=C/C(F)Cl
Reaction energy: -75 ± 2 kJ/mol
Barrier: 228 ± 9 kJ/mol

Reactant: C[C@]1(F)[C@@H](F)[C@@H]1Cl
Product: C/C(=C\Cl)C(F)F
Reaction energy: -89 ± 2 kJ/mol
Barrier: 235 ± 9 kJ/mol

Reactant: C[C@]1(F)[C@@H](F)[C@@H]1Cl
Product: C=C1[C@@H](F)[C@@H]1Cl.F
Reaction energy: 97 ± 2 kJ/mol
Barrier: 305 ± 2 kJ/mol

Reactant: C[C@]1(F)[C@@H](F)[C@@H]1Cl
Product: CC1=C(Cl)C1F.F
Reaction energy: 94 ± 2 kJ/mol
Barrier: 309 ± 2 kJ/mol

Reactant: C[C@]1(F)[C@@H](F)[C@@H]1Cl
Product: CC1(F)C=C1Cl.F
Reaction energy: 101 ± 2 kJ/mol
Barrier: 321 ± 2 kJ/mol

Reactant: C[C@]1(F)[C@@H](F)[C@@H]1Cl
Product: CC1(F)C=C1F.Cl
Reaction energy: 139 ± 2 kJ/mol
Barrier: 346 ± 2 kJ/mol

Reactant: C[C@]1(F)[C@@H](F)[C@@H]1Cl
Product: C[C@@]1(Cl)[C@@H](F)[C@H]1F
Reaction energy: 8 ± 2 kJ/mol
Barrier: 359 ± 2 kJ/mol


Reactant: C=NN=C=C[C@H](C)[C@@H](C)[SiH3]
Product: C=C[SiH3].C=N/N=C/C=C/C
Reaction energy: 24 ± 3 kJ/mol
Barrier: 219 ± 3 kJ/mol

Reactant: C=NN=C=C[C@H](C)[C@@H](C)[SiH3]
Product: C=C(C)C(C)[SiH3].[C-]#[N+]N=C
Reaction energy: 91 ± 3 kJ/mol
Barrier: 325 ± 3 kJ/mol


Reactant: ClC1C=CO1.OC1(CCl)CO1
Product: ClC[C@]1(O[C@@H]2C[C@H](Cl)O2)CO1
Reaction energy: -129 ± 3 kJ/mol
Barrier: 171 ± 3 kJ/mol

Reactant: ClC1C=CO1.OC1(CCl)CO1
Product: ClC[C@]1(O[C@H]2C[C@H](Cl)O2)CO1
Reaction energy: -127 ± 3 kJ/mol
Barrier: 178 ± 3 kJ/mol


Reactant: C=C1NOCCC1C
Product: CC(=N)C(C)CC=O
Reaction energy: -168 ± 2 kJ/mol
Barrier: 162 ± 3 kJ/mol

Reactant: C=C1NOCCC1C
Product: C[C@H]1CCO[C@]12CN2
Reaction energy: -85 ± 2 kJ/mol
Barrier: 212 ± 9 kJ/mol

Reactant: C=C1NOCCC1C
Product: CC1=NOCCC1C
Reaction energy: -49 ± 2 kJ/mol
Barrier: 237 ± 2 kJ/mol

Reactant: C=C1NOCCC1C
Product: C=CC(C)C(=C)NO
Reaction energy: 52 ± 2 kJ/mol
Barrier: 337 ± 2 kJ/mol


Reactant: CC1(F)CP1O.NC(=O)N=S
Product: CC1(F)CP1OS/N=C(/N)O
Reaction energy: -91 ± 9 kJ/mol
Barrier: 2 ± 9 kJ/mol

Reactant: CC1(F)CP1O.NC(=O)N=S
Product: C[C@]1(F)[C@H](S/N=C(/N)O)P1O
Reaction energy: -157 ± 9 kJ/mol
Barrier: 44 ± 9 kJ/mol

Reactant: CC1(F)CP1O.NC(=O)N=S
Product: N/C(O)=N/SCC1(F)CP1O
Reaction energy: -138 ± 9 kJ/mol
Barrier: 119 ± 9 kJ/mol


Reactant: B1CCC12CN2.NB[Si]12C=C1C2
Product: C=C=C/[Si](=[BH-]\N)[NH+]1CC12BCC2
Reaction energy: -109 ± 4 kJ/mol
Barrier: 31 ± 4 kJ/mol


Reactant: CCCCOC#CN(C)OC
Product: C=O.CCCCOC=C=NC
Reaction energy: -154 ± 3 kJ/mol
Barrier: 91 ± 3 kJ/mol

Reactant: CCCCOC#CN(C)OC
Product: C=CCC.CON(C)C=C=O
Reaction energy: -57 ± 3 kJ/mol
Barrier: 127 ± 3 kJ/mol

Reactant: CCCCOC#CN(C)OC
Product: CCCCOC(=C=NC)OC
Reaction energy: -201 ± 3 kJ/mol
Barrier: 169 ± 3 kJ/mol


Reactant: CC#CC#CO.SC/N=N\S
Product: CC#CC(=C=O)N(S)NCS
Reaction energy: -127 ± 3 kJ/mol
Barrier: 34 ± 3 kJ/mol